Reactions found by calculation (gas phase, electronic energies; relative to the pair in contact; products in contact; from a machine-learned potential, ±0.7 kcal/mol)

reactant: O=[N+:4]=O.OB(CC(=[O:1])[OH:2])[OH:3]
product: O=[N+:4]([O-])[O:1]C(CB(O)[OH2+:3])=[O:2]
bonds: broken O2–H5; formed O1–N4, O3–H5
barrier: 28.3 kcal/mol
reaction energy: +23.4 kcal/mol

reactant: O=C(O)CB(O)[OH:1].O=[N+:3]=[O:2]
product: O=C(O)CB(O)[O:1][N+:3](=O)[OH:2]
bonds: broken O1–H4; formed O1–N3, H4–O2
barrier: 60.8 kcal/mol
reaction energy: +16.7 kcal/mol

reactant: O=[N+:4]=O.OC(CC[C:2]#[CH:3])=[O:1]
product: O=[N+:4]([O-])/[CH:3]=[C:2]1/CCC(=[OH+])[O:1]1
bonds: formed O1–C2, C3–N4
barrier: 6.9 kcal/mol
reaction energy: -39.9 kcal/mol

reactant: N#Cc1c[cH:2]c(CC(=O)O)c[cH:1]1.O=[N+:3]=[O:4]
product: N#CC1=C[C@H:2]2C(CC(=O)O)=C[C@@H:1]1[O:4][N+:3]2=O
bonds: formed C1–O4, C2–N3
barrier: 9.0 kcal/mol
reaction energy: -2.5 kcal/mol

reactant: C=CCC[C:1](=O)[OH:2].O=[N+:3]=O
product: C=CCC[C:1]#[O+].O=[N+:3]([O-])[OH:2]
bonds: broken C1–O2; formed O2–N3
barrier: 10.2 kcal/mol
reaction energy: -5.6 kcal/mol

reactant: C[C+:2](C)[CH3:3].O=C(CBr)[OH:1]
product: C[CH:2](C)[CH2:3][OH+:1]C(=O)CBr
bonds: broken C3–H4; formed O1–C3, C2–H4
barrier: 20.9 kcal/mol
reaction energy: +4.9 kcal/mol